Lowest calculated barriers found (electronic energies, gas phase; relative to separate molecules; products apart, ions in contact; from a machine-learned potential, ±0.7 kcal/mol)

reactant: C=NC[N+](=O)[O-].[CH2-][S+](C)C
product: C=NCN=O.C=O.CSC
reaction energy: -34.0 kcal/mol
barrier: 20.3 kcal/mol

reactant: C=NC[N+](=O)[O-].[CH2-][S+](C)C
product: C=NCC[S+](C)C.O=N[O-]
reaction energy: -26.6 kcal/mol
barrier: 28.5 kcal/mol